Calculated reaction energies (electronic energies, gas phase; relative to separate molecules; products apart, ions in contact; closed-shell steps only; machine-learned potential)

{
 "reactant": "OC1(F)COCO1",
 "reactions_kcal_mol": [
  {
   "product": "F.O=C1COCO1",
   "reaction_energy": 1.5,
   "error": 0.5,
   "type": "loss of hydrogen fluoride"
  },
  {
   "product": "O=C(F)COCO",
   "reaction_energy": -1.4,
   "error": 0.5
  },
  {
   "product": "F.OC1=COCO1",
   "reaction_energy": 30.6,
   "error": 0.5,
   "type": "loss of hydrogen fluoride"
  },
  {
   "product": "F.[CH]OCC(=O)O",
   "reaction_energy": 63.6,
   "error": 0.5,
   "type": "loss of hydrogen fluoride"
  },
  {
   "product": "C=O.O=C(O)CF",
   "reaction_energy": 12.2,
   "error": 0.5,
   "type": "loss of formaldehyde"
  },
  {
   "product": "C=O.O=CC(O)F",
   "reaction_energy": 27.7,
   "error": 0.5,
   "type": "loss of formaldehyde"
  },
  {
   "product": "COCOC(=O)F",
   "reaction_energy": -2.4,
   "error": 0.5
  }
 ]
}

---

{
 "reactant": "COC[C@@H]1O[C@]1(F)S",
 "reactions_kcal_mol": [
  {
   "product": "COCC(O)C(F)=S",
   "reaction_energy": -17.5,
   "error": 0.6
  },
  {
   "product": "COCC1OC1=S.F",
   "reaction_energy": 8.8,
   "error": 0.6,
   "type": "loss of hydrogen fluoride"
  },
  {
   "product": "COCC(S)C(=O)F",
   "reaction_energy": -36.3,
   "error": 0.6
  },
  {
   "product": "COCC(F)C(=O)S",
   "reaction_energy": -27.3,
   "error": 0.6
  },
  {
   "product": "C=COC.O=C(F)S",
   "reaction_energy": -17.1,
   "error": 0.6
  }
 ]
}

---

{
 "reactant": "CC1(Cl)C=CO1.FC(F)C1=CN1",
 "reactions_kcal_mol": [
  {
   "product": "C[C@@]1(Cl)C[C@@H]([C@]2(C(F)F)C=N2)O1",
   "reaction_energy": -73.9,
   "error": 0.8,
   "type": "addition"
  },
  {
   "product": "C[C@@]1(Cl)C[C@H]([C@]2(C(F)F)C=N2)O1",
   "reaction_energy": -72.8,
   "error": 0.8,
   "type": "addition"
  },
  {
   "product": "C[C@@]1(Cl)C[C@H]([C@@H]2N=C2C(F)F)O1",
   "reaction_energy": -70.6,
   "error": 0.8,
   "type": "addition"
  },
  {
   "product": "C[C@@]1(Cl)C[C@@H]([C@H]2N=C2C(F)F)O1",
   "reaction_energy": -70.2,
   "error": 0.8,
   "type": "addition"
  },
  {
   "product": "C[C@@]1(Cl)OC=C1[C@H]1[NH2+][C-]1C(F)F",
   "reaction_energy": -27.8,
   "error": 0.9,
   "type": "addition"
  }
 ]
}

---

{
 "reactant": "CC#C[Si@@H](S)[C@H](C)S",
 "reactions_kcal_mol": [
  {
   "product": "C/C=C1/S[Si@H]1[C@H](C)S",
   "reaction_energy": 7.5,
   "error": 0.6
  },
  {
   "product": "CC=C=[SiH]S.CC=S",
   "reaction_energy": 58.5,
   "error": 0.6
  },
  {
   "product": "CC#CC(C)[SiH](S)S",
   "reaction_energy": -10.1,
   "error": 0.6
  },
  {
   "product": "CC1=C[Si@@H](S)[C@H](C)S1",
   "reaction_energy": -25.8,
   "error": 0.6
  },
  {
   "product": "C=C[SiH](S)C#CC.S",
   "reaction_energy": 23.6,
   "error": 0.6,
   "type": "loss of hydrogen sulfide"
  },
  {
   "product": "CC1=C[Si@H]([C@H](C)S)S1",
   "reaction_energy": -7.5,
   "error": 0.6
  }
 ]
}

---

{
 "reactant": "COC#CC1(C)CC1",
 "reactions_kcal_mol": [
  {
   "product": "CC(=C=O)C1(C)CC1",
   "reaction_energy": -40.7,
   "error": 0.3,
   "type": "[1,3] shift of a group"
  }
 ]
}

---

{
 "reactant": "CP(C)CS.SC#CCOCl",
 "reactions_kcal_mol": [
  {
   "product": "CP(C)C[SH+]Cl.[O-]CC#CS",
   "reaction_energy": 29.3,
   "error": 2.1,
   "type": "halogen transfer"
  },
  {
   "product": "CP(C)(CS)=C(C=S)COCl",
   "reaction_energy": -44.3,
   "error": 0.8,
   "type": "addition"
  },
  {
   "product": "CP(C)CS/C(S)=C/COCl",
   "reaction_energy": -38.9,
   "error": 0.8,
   "type": "addition"
  }
 ]
}

---

{
 "reactant": "CPN(O)C=O.PC1CCN=N1",
 "reactions_kcal_mol": [
  {
   "product": "C[P-]N(O)C=O.PC1CCN=[NH+]1",
   "reaction_energy": 27.1,
   "error": 0.9,
   "type": "hydrogen transfer between molecules"
  },
  {
   "product": "CPN(O)COPC1CCN=N1",
   "reaction_energy": -3.2,
   "error": 0.8,
   "type": "addition"
  }
 ]
}

---

{
 "reactant": "O=C(P)C(=O)SS",
 "reactions_kcal_mol": [
  {
   "product": "O=C1SSC1(O)P",
   "reaction_energy": 2.4,
   "error": 0.5
  },
  {
   "product": "[O-]C(=P)/C(O)=[S+]/S",
   "reaction_energy": 32.9,
   "error": 0.5,
   "type": "[1,4] hydrogen shift"
  },
  {
   "product": "O=C(SS)C(O)=P",
   "reaction_energy": 0.5,
   "error": 0.5,
   "type": "[1,3] hydrogen shift"
  },
  {
   "product": "O=C(P)C(=O)[SH]=S",
   "reaction_energy": 30.4,
   "error": 0.5,
   "type": "[1,2] hydrogen shift"
  }
 ]
}